Lowest calculated barriers found (gas phase, electronic energies; products apart; closed-shell steps only)

# CC#CC1=CSCN1C

| product | barrier (kJ/mol) | reaction energy (kJ/mol) |
|---|---|---|
| C=C=[C-]C1=CSC[NH+]1C | 264 ± 3 | +230 ± 3 |
| C=C=C=C1CSCN1C | 275 ± 3 | +42 ± 3 |
| CC#CC1C=[S+][CH-]N1C | 297 ± 3 | +167 ± 3 |
| C=NCS/C=C/C#CC | 364 ± 9 | +63 ± 3 |

# CC[C@H]1C(=N)[C@H]1C

| product | barrier (kJ/mol) | reaction energy (kJ/mol) |
|---|---|---|
| C=C/C(N)=C/CC | 200 ± 2 | -84 ± 2 |
| C=C.CC1C=C1N | 313 ± 2 | +166 ± 2 |
| CCC(C#N)CC | 319 ± 2 | -168 ± 2 |

# Fn1ccnn1

| product | barrier (kJ/mol) | reaction energy (kJ/mol) |
|---|---|---|
| [N-]=[N+]=C/C=N/F | 93 ± 2 | +23 ± 2 |
| Fn1nccn1 | 241 ± 2 | -24 ± 2 |